Computed activation energies (gas phase, no zero-point energy; machine-learned potential, ±0.7 kcal/mol)

Reactant: CSCC(=S)OCc1ccc(F)cc1
Product: C=C(S)OCc1ccc(F)cc1.C=S
Barrier: 50.6 kcal/mol

Reactant: CSCC(=S)OCc1ccc(F)cc1
Product: CS/C=C(/S)OCc1ccc(F)cc1
Barrier: 62.4 kcal/mol

Reactant: CSCC(=S)OCc1ccc(F)cc1
Product: CSCC=S.O=Cc1ccc(F)cc1
Barrier: 63.8 kcal/mol

Reactant: C=C(C)COC(=S)CC=O
Product: C=C(C)CO/C(S)=C/C=O
Barrier: 54.5 kcal/mol

Reactant: C=C(C)COC(=S)CC=O
Product: C=C(C)CSC(=O)CC=O
Barrier: 56.2 kcal/mol

Reactant: C=C(C)COC(=S)CC=O
Product: C=C(C)COC(=S)/C=C/O
Barrier: 60.3 kcal/mol

Reactant: C=C(C)COC(=S)CC=O
Product: CC1COC(=S)CC(=O)C1
Barrier: 65.1 kcal/mol

Reactant: C=C(C)COC(=S)CC=O
Product: C=C(C)CO.O=CC=C=S
Barrier: 70.7 kcal/mol

Reactant: C=C(C)COC(=S)CCl
Product: C=C(C)CSC(=O)CCl
Barrier: 31.4 kcal/mol

Reactant: C=C(C)COC(=S)CCl
Product: C=C1COC(S)(CCl)C1
Barrier: 44.2 kcal/mol

Reactant: C=C(C)COC(=S)CCl
Product: CC1=COC(CCl)SC1
Barrier: 61.0 kcal/mol